Computed barriers and reaction energies (gas phase, electronic energies; reactants and products apart; closed-shell steps only; machine-learned potential, ±0.7 kcal/mol)

C=CC(C)(N)[S:1][CH2:2][OH:3] → C=CC(C)(N)[SH:1].[CH2:2]=[O:3] (loss of formaldehyde): broken S1-C2, O3-H4; formed S1-H4; barrier 61.6 kcal/mol; ΔE +21.8 kcal/mol

C=C[C:1]([CH3:2])([NH2:3])[S:4]CO → C=C[C:1](=[CH2:2])[NH2:3].OC[SH:4] (fragmentation): broken C1-S4, C2-H5, N3-H6; formed N3-H5, S4-H6; barrier 77.1 kcal/mol; ΔE +20.9 kcal/mol

* * *

C=C/[CH:2]=[CH:3]\OC.CC(C)[CH2:1]C(=O)F → C=C[C@H:2]([C@@H:1](C(=O)F)C(C)C)[CH2:3]OC (addition): broken C1-H4; formed C1-C2, H4-C3; barrier 84.5 kcal/mol; ΔE -15.6 kcal/mol

* * *

C[C:2]#[C:1]CC(=O)F.[N+](#[CH:3])[O-:4] → C[c:2]1[c:1](CC(=O)F)[o:4]n[cH:3]1 ([3+2] cycloaddition): formed C1-O4, C2-C3; barrier 15.2 kcal/mol; ΔE -77.7 kcal/mol

CC#C[CH2:1][C:2](=O)[F:3].[N+](#[CH:4])[O-:5] → CC#C[CH:1]=[C:2]=O.N(=[CH:4]/[F:3])/[OH:5] (exchange): broken C1-H6, C2-F3; formed F3-C4, H6-O5; barrier 52.4 kcal/mol; ΔE +6.8 kcal/mol

C#[N+:2][O-:3].CC#CCC(F)=[O:1] → C#[N:2].CC#CC/C(F)=[O+:1]\[O-:3] (substitution at oxygen): broken N2-O3; formed O1-O3; barrier 69.5 kcal/mol; ΔE +56.1 kcal/mol

* * *

C(=[O:3])[OH:4].O=C(O)CC[C:1](F)=[O:2] → O=C(O)CC[C:1](F)([OH:2])[O:3]C=[O:4] (addition): broken O4-H5; formed C1-O3, O2-H5; barrier 13.8 kcal/mol; ΔE -3.0 kcal/mol

C(=[O:3])[OH:4].O=C(F)CC[C:1](O)=[O:2] → O=C(F)CC[C:1](O)([OH:2])[O:3]C=[O:4] (addition): broken O4-H5; formed C1-O3, O2-H5; barrier 15.4 kcal/mol; ΔE +2.0 kcal/mol

* * *

CC(=O)CC[C:1](F)=[O:2].CO/[CH:4]=C/C=[CH2:3] → CO[C@H:4]1C=C[CH2:3][C@@:1](F)(CCC(C)=O)[O:2]1 ([4+2] cycloaddition): formed C1-C3, O2-C4; barrier 26.8 kcal/mol; ΔE -16.2 kcal/mol

CC(=O)CC[C:1](F)=[O:2].CO/C=[CH:4]/C=[CH2:3] → COC=[C:4]=C[CH2:3][C:1](F)(CCC(C)=O)[OH:2] (addition): broken C4-H5; formed C1-C3, O2-H5; barrier 49.6 kcal/mol; ΔE +10.6 kcal/mol

* * *

C[NH:1][CH:2](C)[O:3]CSOO → C/[N:1]=[CH:2]\C.OOSC[OH:3] (fragmentation): broken N1-H4, C2-O3; formed O3-H4; barrier 44.0 kcal/mol; ΔE +18.3 kcal/mol